Calculated start, saddle point and product (gas phase, no zero-point energy; from a machine-learned potential, ±1.9 kJ/mol)

C=C(N)OC(N)=C=O → C=C(N)[O-].[NH2+]=C=C=O (dissociation)

Reactant (Å):
C 1.3 -1.3 -1.2
C 0.9 -0.3 -0.4
N 1.1 1.0 -0.6
O 0.2 -0.6 0.8
C -1.1 -0.1 0.8
N -1.3 1.2 1.3
C -2.0 -0.9 0.4
O -2.9 -1.6 0.1
H 1.0 -2.4 -0.9
H 2.0 -1.1 -2.0
H 1.6 1.2 -1.4
H 1.5 1.5 0.2
H -1.0 1.9 0.8
H -1.1 1.3 2.3

Transition state (Å), 144 kJ/mol above it:
C 0.9 -1.5 -1.3
C 1.0 -0.3 -0.5
N 1.0 0.9 -1.1
O 0.8 -0.4 0.8
C -1.2 -0.0 1.4
N -1.3 1.1 2.1
C -1.6 -0.5 0.3
O -1.6 -1.1 -0.7
H 0.7 -2.4 -0.8
H 1.0 -1.5 -2.3
H 1.4 0.9 -2.1
H 1.5 1.6 -0.5
H -1.2 2.0 1.7
H -1.1 1.1 3.1

Product (Å), at 138 kJ/mol:
C 0.8 -1.4 -1.3
C 1.1 -0.3 -0.6
N 1.3 0.9 -1.3
O 1.1 -0.2 0.7
C -1.5 -0.1 1.5
N -1.6 1.0 2.3
C -1.5 -0.5 0.3
O -1.5 -1.0 -0.7
H 0.7 -2.4 -0.8
H 0.7 -1.4 -2.4
H 1.6 0.8 -2.2
H 1.7 1.7 -0.8
H -1.4 1.9 1.9
H -1.5 0.9 3.3

Changing bonds at start, saddle and product (Å; atoms numbered as listed): O4–C5 1.40, 2.17, 2.76


C=C(C)C(=C)COO → CC1=C(COO)CC1 (ring closure (ring of 4))

Reactant (Å):
C 0.3 -2.3 -0.4
C 0.3 -1.0 -0.5
C 0.5 -0.2 -1.7
C -0.0 -0.2 0.8
C 0.5 -0.6 2.0
C -0.9 1.0 0.7
O -0.1 2.1 0.3
O -1.0 3.2 0.1
H 0.5 -2.9 -1.3
H 0.1 -2.9 0.5
H 0.7 -0.9 -2.5
H -0.3 0.4 -2.0
H 1.4 0.5 -1.6
H 0.3 -0.0 2.9
H 1.2 -1.4 2.1
H -1.7 0.8 -0.0
H -1.3 1.2 1.7
H -0.7 3.5 -0.8

Transition state (Å), 174 kJ/mol above it:
C 0.3 -2.2 -0.0
C 0.1 -0.9 -0.6
C 0.1 -0.6 -2.0
C -0.0 -0.1 0.5
C 0.6 -0.8 1.6
C -0.7 1.2 0.6
O 0.3 2.2 0.8
O -0.4 3.5 1.0
H 0.9 -3.0 -0.5
H -0.5 -2.6 0.6
H 0.4 -1.4 -2.6
H -1.0 -0.3 -2.4
H 0.7 0.3 -2.3
H 0.2 -0.8 2.6
H 1.6 -1.1 1.5
H -1.3 1.5 -0.2
H -1.4 1.3 1.5
H -0.1 3.9 0.2

Product (Å), at 19 kJ/mol:
C 0.2 -2.0 0.2
C -0.3 -0.9 -0.6
C -0.7 -0.8 -2.0
C -0.1 0.0 0.4
C 0.4 -1.0 1.4
C -0.3 1.5 0.5
O 1.0 2.1 0.8
O 0.7 3.5 1.1
H 1.1 -2.5 -0.1
H -0.6 -2.8 0.4
H 0.1 -1.2 -2.7
H -1.6 -1.4 -2.2
H -0.9 0.2 -2.3
H -0.3 -1.1 2.3
H 1.4 -0.9 1.7
H -0.7 1.9 -0.4
H -1.0 1.7 1.3
H 1.3 3.9 0.4

Changing bonds at start, saddle and product (Å; atoms numbered as listed): C1–C5 2.99, 2.14, 1.56